Calculated relative energies of isomers, kJ/mol (gas phase, no zero-point energy; best shapes found)

isomer,energy
C/C=C/C1=CC=CC1(C)O,0
C=C1CC=C/C(=C/CC)O1,20 ± 2
C=C/C=C(/C=C/C)C(C)=O,22 ± 2
CC=C=C1C=CCC1(C)O,53 ± 2
C/C=C/[C@]12C=CC[C@@]1(C)O2,53 ± 2
C[C@H]1C=C2C=CC[C@@]1(C)O2,123 ± 2

---

isomer,energy
C#C/N=C\C(C)=O,0
CC1=CN=C=CO1,79 ± 2
C=C1C=N[C]CO1,137 ± 2
CC1C=NC#CO1,258 ± 2
C[C@]12OC=C3[C@@H]1N32,268 ± 2

---

isomer,energy
C=C(C=N)C(S)SCl,0
SC(SCl)C1=CNC1,79 ± 2
[S-]C([SH+]Cl)C1=CNC1,308 ± 9

---

isomer,energy
C=C1N=C(CC)BO1,0
CCC1=NC(=O)CB1,106 ± 2
CCC(=N)BC=C=O,124 ± 2
CCC1=NC(O)=CB1,142 ± 2